Isomers, calculated energies in kcal/mol (gas phase, no zero-point energy; best shapes found; machine-learned potential, ±0.6 kcal/mol)

CC/C(C=C=N)=N/O < CC/C(C#CN)=N/O < CC/C(C#CN)=[NH+]/[O-] < C/C=C(\C#CN)NO < CC/C(C=C=[NH2+])=N/[O-]
0, 14, 25, 28, 46

CC1(C(=S)Cl)CCCO1 < C[C@]1(CCC=O)S[C@@H]1Cl < C/C(CCC=O)=C(/S)Cl < C=CCC(C)(O)C(=S)Cl < C[C@]12CC[C@H](O1)[C@@]2(S)Cl < C=C(CCCO)C(=S)Cl < C/C(=C/CCO)C(=S)Cl < C=CCO/C(C)=C(\S)Cl < C[C@]1([C@H]([S-])Cl)CCC=[O+]1
0, 2, 4, 7, 10, 11, 12, 26, 47

CC(C)CC#N < CC(C)=CC=N < C[C@H]1C[C@@H]1C=N < CC(C)C=C=N < CC(C)C#CN
0, 17, 27, 28, 40

COC(=C=C(C)C)OC(=O)S < COC#CC(C)(C)SC(=O)O < COC(=C=C(C)C)OC(O)=S
0, 1, 6

CC(N=C=C=C=O)OC=N < C[C@H]1N=C2C(C=O)=N[C@H]2O1 < CC1OC=NN1C#CC=O < C=CO/C=N\N=C=CC=O
0, 23, 29, 38

CC(O)CC#[N+][O-] < CC(O)/C=C\N=O < CC(O)C=C=NO
0, 8, 10

CCC(=O)C=C(Cl)Cl < C/C=C(/O)C=C(Cl)Cl < CCC(O)=C=C(Cl)Cl
0, 10, 23

C#C[C@H]1C(=C=C)CN[C@H]1C ≈ C#C[C@]12CN[C@@H](C)[C@H]1C2=C < CC1C=C=CCC#CCN1
0, 0, 4

C=C1C(=O)CN=CC1(C)Br < C[C@]1(Br)[C@@H]2N=CC(=O)[C@@]21C < C=N[C@H]1CC(=C=O)[C@@]1(C)Br < C=C=C(O)C/N=C\C(=C)Br
0, 8, 31, 51

O=C(O)COCO < COOCC(=O)O < COOC=C(O)O
0, 62, 84